Lowest calculated barriers found (gas phase, no zero-point energy; products apart; ±0.5 kcal/mol)

From CC(=C=S)C(C)Cl

| product | reaction energy (kcal/mol) | barrier (kcal/mol) |
|---|---|---|
| C/C=C(/C)C(=S)Cl | -2.6 | 40.6 |
| C=CC(C)=C=S.Cl | 16.8 | 43.3 |
| C/C(Cl)=C(/C)C=S | -5.1 | 58.4 |
| C=CCl.CC#CS | 40.9 | 59.9 |